Calculated reactions (gas phase, no zero-point energy; relative to separate molecules; from a machine-learned potential, ±2 kJ/mol)

# C#CC#C.N#CC1(Br)CC1
- BrC1(C2=NC=C=C=C2)CC1: activation energy 158 kJ/mol  ([4+2] cycloaddition)
- C#CC1=CN=C=C(Br)CC1: activation energy 257 kJ/mol
- C#CC#CC(=N)C1(Br)CC1: activation energy 304 kJ/mol  (addition)
- C=C=C=C[C@@H]1C[C@@]1(Br)C#N: activation energy 318 kJ/mol  (addition)
- C=C=C=C[C@@H]1C[C@]1(Br)C#N: activation energy 318 kJ/mol  (addition)

* * *

# C/C=[NH+]\C(C)=O
- C=C/[NH+]=C(/C)O: activation energy 99 kJ/mol  ([1,5] hydrogen shift)
- CC1=[NH+]C(C)O1: activation energy 149 kJ/mol  (ring closure (ring of 4))
- CC1=[NH+]CCO1: activation energy 176 kJ/mol
- C=C(O)/[NH+]=C\C: activation energy 318 kJ/mol  ([1,3] hydrogen shift)
- CC(=O)CC=[NH2+]: activation energy 337 kJ/mol
- C.C/C=N\C#[O+]: activation energy 338 kJ/mol  (loss of methane)

* * *

# C=CSC1(C)O[SiH2]1
- CC(=O)[SiH2]CC=S: activation energy 107 kJ/mol
- C=CSC(=C)[SiH2]O: activation energy 116 kJ/mol
- C=C1O[SiH2]1.CC=S: activation energy 217 kJ/mol
- C=C[SH+]C1(C)O[SiH-]1: activation energy 219 kJ/mol  ([1,3] hydrogen shift)